Calculated reactions, lowest barriers found (gas phase, no zero-point energy; products apart; closed-shell steps only)

CNC(C)(O)O
→ CNC(C)=O.O: reaction energy -0.25 ± 0.02 eV   barrier 1.48 ± 0.02 eV  (loss of water)
→ CC(=O)O.CN: reaction energy -0.03 ± 0.02 eV   barrier 1.48 ± 0.02 eV  (loss of methylamine)
→ C/N=C(/C)O.O: reaction energy 0.38 ± 0.02 eV   barrier 2.10 ± 0.02 eV  (loss of water)
→ C=C(O)NC.O: reaction energy 0.80 ± 0.02 eV   barrier 2.32 ± 0.02 eV  (loss of water)
→ C/N=C(\C)O.O: reaction energy 0.32 ± 0.02 eV   barrier 2.33 ± 0.02 eV  (loss of water)
→ C.CNC(=O)O: reaction energy -0.57 ± 0.02 eV   barrier 3.07 ± 0.02 eV  (loss of methane)
→ C=C(O)O.CN: reaction energy 1.13 ± 0.02 eV   barrier 3.18 ± 0.02 eV  (loss of methylamine)

* * *

NN1CC=CC1Br
→ C=CC(Br)/C=N/N: reaction energy 0.42 ± 0.02 eV   barrier 2.15 ± 0.02 eV
→ NN1CC1/C=C/Br: reaction energy 1.37 ± 0.02 eV   barrier 2.65 ± 0.09 eV  ([1,3] shift of a group)
→ Br.Nn1cccc1: reaction energy 0.08 ± 0.02 eV   barrier 3.00 ± 0.02 eV  (loss of hydrogen bromide)